Computed reactions, easiest found (gas phase, electronic energies; products apart; ±0.6 kcal/mol)

reaction, barrier, reaction energy (kcal/mol)
O=C1OC[C@@H]1[C@@H](O)Cl>>Cl.O=CC1COC1=O,38.8,+12.8
O=C1OC[C@@H]1[C@@H](O)Cl>>C=O.O=C=CC(O)Cl,61.9,+37.5
O=C1OC[C@@H]1[C@@H](O)Cl>>OC1=C(C(O)Cl)CO1,92.9,+30.9